Computed activation energies (gas phase, electronic energies; relative to separate molecules; closed-shell steps only)

reaction, barrier (eV)
CC1=CCC(Cl)=C(C)C1 >> CC1=C[C@@H](C)[C@H]2C[C@@]12Cl  3.01 ± 0.03
CC1=CCC(Cl)=C(C)C1 >> C=C1C[C@@H](C)[C@H]2C[C@@]12Cl  3.64 ± 0.03
C#C/C=N/OC(=C)C >> C#CC#N.CC(C)=O  1.24 ± 0.03
C=N/C(C(=O)CC)=C(/C)SC >> CC/N=C(/C(=O)CC)C(C)=S  2.46 ± 0.03
C=N/C(C(=O)CC)=C(/C)SC >> CCC(=O)C1=NCCSC1C  3.47 ± 0.04
CC1=NCCO1.OC=C=C=CP >> CC1(C(/C=C\O)=C/P)N=CCO1  1.64 ± 0.04
CC1=NCCO1.OC=C=C=CP >> CC1(/C(C#CO)=C/P)NCCO1  1.74 ± 0.04
CC1=NCCO1.OC=C=C=CP >> CC1OCCN1C(=C=CO)C=P  1.94 ± 0.10
CC(=C=O)[C@@](C)(N)[C@@](C)(N)O >> CC1=C(O)O[C@](C)(N)[C@]1(C)N  1.64 ± 0.03
CC(=C=O)[C@@](C)(N)[C@@](C)(N)O >> C[C@H]1C(=O)O[C@](C)(N)[C@]1(C)N  2.03 ± 0.03
CC(=C=O)[C@@](C)(N)[C@@](C)(N)O >> C/C(N)=C(/C)C=O.CC(N)=O  2.24 ± 0.03
CC(=C=O)[C@@](C)(N)[C@@](C)(N)O >> C=C(N)C(C)(N)O.CC#CO  2.49 ± 0.03
CC(=C=O)[C@@](C)(N)[C@@](C)(N)O >> C[C@@H]1C(=O)N[C@@]1(C)[C@@](C)(N)O  2.70 ± 0.03
CC(=C=O)[C@@](C)(N)[C@@](C)(N)O >> C[C@@]1([C@@](C)(N)O)N[C@]1(C)C=O  2.82 ± 0.09
CC(=C=O)[C@@](C)(N)[C@@](C)(N)O >> C[C@@H]1C(=O)C[C@](N)(O)[C@]1(C)N  2.84 ± 0.03
CCOC[SiH](Cl)NN >> CCO[SiH](CCl)NN  2.16 ± 0.02
CCOC[SiH](Cl)NN >> CCOC[Si](N)(N)Cl  2.81 ± 0.03
CCOC[SiH](Cl)NN >> C=C.NN[SiH](Cl)CO  3.11 ± 0.02
CCOC[SiH](Cl)NN >> CCOC[Si]1(Cl)NN1.[H][H]  3.26 ± 0.03
CCOC[SiH](Cl)NN >> CCO/C=[SiH]/NN.Cl  3.57 ± 0.02
C=C=C=CON >> C=C1[C-]=CO[NH2+]1  1.15 ± 0.02
C=C=C=CON >> C#CC=C.N=O  2.16 ± 0.02
C=C1C(C)N1C.C[C@@H]1NC[C@@H]1Cl >> C[C@H]1[C@@H](Cl)CN1[C@@]1(C)[C@@H](C)N1C  1.67 ± 0.04
C=C1C(C)N1C.C[C@@H]1NC[C@@H]1Cl >> C[C@H]1N(C)[C@@]1(C)C[C@@H]1NC[C@@H]1Cl  3.44 ± 0.04
N=C1CCNS1 >> [NH+]#CCCN[S-]  2.87 ± 0.09
N=C1CCNS1 >> C=NSC(=C)N  3.31 ± 0.02
N=C1CCNS1 >> N=C=CCNS  3.62 ± 0.02
N=C1CCNS1 >> N=CCC(N)=S  3.64 ± 0.09
BC(=C)C.FC1C=NCO1 >> BC(C)(C)[C@@H]1N=CO[C@@H]1F  1.33 ± 0.03
CC(C)(N)C(C)(C)F >> C=C(C)C(C)(C)N.F  2.37 ± 0.02
CC(C)(N)C(C)(C)F >> C=C(C)C(C)(C)F.N  3.34 ± 0.02
CC(C)(N)C(C)(C)F >> CC1(C)CC1(C)N.F  3.36 ± 0.03
CC(C)(N)C(C)(C)F >> C.CC(=N)C(C)(C)F  3.68 ± 0.09
CC(C)(N)C(C)(C)F >> C=C(C)N.CC(C)F  4.36 ± 0.02
CC(C)(N)C(C)(C)F >> C.C=C(N)C(C)(C)F  4.52 ± 0.09
CN=C=C(NC)SC >> C/N=C(/C=N/C)SC  1.72 ± 0.02
CN=C=C(NC)SC >> C=NC#CNC.CS  2.76 ± 0.02
CN=C=C(NC)SC >> CN=C=C([N-]C)[SH+]C  2.91 ± 0.02